[3,3] sigmatropic shift, calculated barrier and reaction energy (gas phase, electronic energies; closed-shell steps only; machine-learned potential)

barrier, reaction energy in eV
- C=C1CN1SC#C/N=C\C → C/C=N\C(=C=S)CC1=NC1: 0.53 ± 0.03, -1.06 ± 0.03
- C#COCC=C → C=CCC=C=O: 0.78 ± 0.01, -1.76 ± 0.01
- C=C=C=CSC(=C)S → C#CC(=C)CC(=S)S: 0.86 ± 0.02, -0.73 ± 0.02
- CCC#CSC(=O)C#CCl → CCC(=C=S)C(Cl)=C=C=O: 0.95 ± 0.03, -1.11 ± 0.03
- C=C1O[C@@]2(C)C=CC[C@]1(S)C2 → CC1=C[C@H]2CC(=O)[C@@](S)(C1)C2: 1.60 ± 0.04, -0.78 ± 0.03
- C#COC(=C=O)C1CC=CS1 → O=C=COC#CC1CC=CS1: 1.70 ± 0.03, 0.10 ± 0.03
- C=C(C)C(OC(=O)F)C(C)=O → CC(=O)/C=C(\C)COC(=O)F: 1.72 ± 0.03, -0.04 ± 0.03
- C=C1CC=C(Cl)C(=C=O)O1 → O=C=C=C(Cl)C1CC(=O)C1: 2.07 ± 0.09, 0.14 ± 0.03
- C=CC(=S)O/C=C/CC → CCC(C=O)CC=C=S: 2.11 ± 0.03, -0.01 ± 0.03
- CCC(C)/C=C/N(C)C=C=O → C#CO[C@@H](/C=N/C)[C@@H](C)CC: 2.31 ± 0.03, 1.05 ± 0.03
- N#COCC(=O)S → C=C(S)ON=C=O: 2.40 ± 0.02, 1.78 ± 0.02
- N#COC1(N)CC(=S)OC1=O → NC1=C(ON=C=O)OC(=S)C1: 2.46 ± 0.03, 2.27 ± 0.03